Easiest reactions found, calculated (gas phase, electronic energies; relative to separate molecules; products apart, ions in contact; closed-shell steps only)

# CN(C)/C=C/c1ccco1.NO
- CN(C)C(Cc1ccco1)NO: barrier 2.12 ± 0.04 eV   reaction energy -0.57 ± 0.04 eV  (addition)


# CC(=O)C/C=C/N(C)C.NO
- CC(=O)CCC(ON)N(C)C: barrier 1.63 ± 0.03 eV   reaction energy -0.78 ± 0.03 eV  (addition)
- CC(=O)C[C@@H]1O[C@H]1N(C)C.N: barrier 1.82 ± 0.09 eV   reaction energy -1.16 ± 0.03 eV
- CC(=O)CC(CN(C)C)ON: barrier 2.32 ± 0.03 eV   reaction energy -0.61 ± 0.03 eV  (addition)
- CC(=O)CC(CN(C)C)NO: barrier 2.71 ± 0.03 eV   reaction energy -0.76 ± 0.03 eV  (addition)


# CC(C)/C=C/N(C)C.NO
- CC(C)CC(NO)N(C)C: barrier 2.08 ± 0.03 eV   reaction energy -0.72 ± 0.03 eV  (addition)
- CC(C)C([CH-][NH+](C)C)NO: barrier 2.39 ± 0.03 eV   reaction energy +1.58 ± 0.03 eV  (addition)
- CC(C)/C=C/NO.CNC: barrier 2.41 ± 0.03 eV   reaction energy +0.13 ± 0.03 eV


# CN(C)/C=C/CC(=O)O.NO
- CN(C)C(CCC(=O)O)ON: barrier 1.59 ± 0.03 eV   reaction energy -0.74 ± 0.03 eV  (addition)
- CN(C)/C=C/CC(=O)ON.O: barrier 1.69 ± 0.03 eV   reaction energy -0.10 ± 0.03 eV
- CN(C)C(CCC(=O)O)NO: barrier 2.08 ± 0.03 eV   reaction energy -0.84 ± 0.03 eV  (addition)
- CN(C)CC(CC(=O)O)ON: barrier 2.62 ± 0.03 eV   reaction energy -0.59 ± 0.03 eV  (addition)


# CN(C)/C=C/S(C)=O.NO
- CN(C)C([CH-][S+](C)O)ON: barrier 0.87 ± 0.03 eV   reaction energy +0.55 ± 0.03 eV  (addition)
- CN(C)CC(NO)S(C)=O: barrier 2.92 ± 0.03 eV   reaction energy -0.61 ± 0.03 eV  (addition)


# CN(C)/C=C/C1CC1.NO
- CN(C)CC(NO)C1CC1: barrier 2.67 ± 0.03 eV   reaction energy -0.74 ± 0.03 eV  (addition)
- CN(C)CC(ON)C1CC1: barrier 2.67 ± 0.03 eV   reaction energy -0.49 ± 0.03 eV  (addition)


# CN(C)/C=C\C#N.NO
- CN(C)C(CC#N)ON: barrier 1.71 ± 0.03 eV   reaction energy -0.55 ± 0.03 eV  (addition)
- CN(C)C(CC#N)NO: barrier 2.13 ± 0.03 eV   reaction energy -0.61 ± 0.03 eV  (addition)
- CN(C)C(C=C=N)NO: barrier 2.31 ± 0.03 eV   reaction energy +0.52 ± 0.03 eV  (addition)
- CN(C)/C=C\C(=N)NO: barrier 2.51 ± 0.03 eV   reaction energy -0.31 ± 0.03 eV  (addition)


# C=CN(C)C.c1c[nH]cn1
- C[C@@H]([C@@H]1C=NC=N1)N(C)C: barrier 0.99 ± 0.03 eV   reaction energy -0.15 ± 0.03 eV  (addition)
- C=C(C1N=CCN1)N(C)C: barrier 2.90 ± 0.03 eV   reaction energy +0.20 ± 0.03 eV  (addition)
- CN(C)CCn1ccnc1: barrier 3.39 ± 0.03 eV   reaction energy -0.65 ± 0.03 eV  (addition)


# CN(C)/C=C/C(F)(F)F.c1c[nH]cn1
- CN(C)[C@@H](CC(F)(F)F)[C@@H]1C=NC=N1: barrier 1.13 ± 0.04 eV   reaction energy -0.04 ± 0.04 eV  (addition)


# CN(C)/C=C/N.c1c[nH]cn1
- CN(C)C(C=N)C1NC=CN1: barrier 1.37 ± 0.03 eV   reaction energy +0.44 ± 0.03 eV  (addition)
- CN(C)[C@@H]1[C@@H](N)[C@@H]2N=C[C@H]1N2: barrier 1.56 ± 0.03 eV   reaction energy -0.04 ± 0.03 eV  ([4+2] cycloaddition)
- CN(C)[C@@H](C=N)[C@H]1CN=CN1: barrier 1.91 ± 0.03 eV   reaction energy -0.08 ± 0.03 eV  (addition)
- CN(C)/C=C(/N)C1N=CCN1: barrier 2.38 ± 0.03 eV   reaction energy +0.15 ± 0.03 eV  (addition)
- CN(C)CC=N.[c-]1[nH]cc[nH+]1: barrier 2.63 ± 0.03 eV   reaction energy +1.08 ± 0.03 eV


# CN(C)/C=C/C(=O)O.c1c[nH]cn1
- CN(C)/C=C/C(=O)OC1CN=CN1: barrier 1.70 ± 0.04 eV   reaction energy +0.16 ± 0.04 eV  (addition)


# CN(C)/C=C\C(=O)O.c1c[nH]cn1
- C[N+](C)=CCC(=O)O.c1c[n-]cn1: barrier 1.41 ± 0.04 eV   reaction energy +1.03 ± 0.04 eV  (hydrogen transfer between molecules)
- CN(C)C[C@@H](C(=O)O)[C@H]1C=NC=N1: barrier 2.56 ± 0.04 eV   reaction energy -0.04 ± 0.04 eV  (addition)